Calculated reaction energies (gas phase, electronic energies; closed-shell steps only; from a machine-learned potential, ±0.3 kcal/mol)

Start: C=C[C@H]1C[C@@H]1C(C)=O

| product | reaction energy (kcal/mol) | kind |
|---|---|---|
| C=C/C=C/C=C(/C)O | -1.9 |  |
| C/C=C\C=C\C(C)=O | -10.2 |  |
| CC(=O)C1C=CCC1 | -20.1 | [1,3] shift of a group |
| C=C(/C=C\C)C(C)=O | -5.9 |  |
| C=C[C@H]1C[C@@H]1C(=C)O | 13.3 | [1,3] hydrogen shift |
| C=CC1C/C1=C(/C)O | 21.8 | [1,3] hydrogen shift |

Start: OCC[C@H]1C[C@@H]1/C=C\S

| product | reaction energy (kcal/mol) | kind |
|---|---|---|
| OCC/C=C/C=C\CS | -9.0 |  |